Calculated reactions (gas phase, no zero-point energy; relative to separate molecules; closed-shell steps only; from a machine-learned potential)

{"reactant": "C[SiH2]C1=C(C)N1", "reactions_kcal_mol": [{"product": "C[SiH2]C(C)=C=N", "barrier": 28.3, "error": 2.0}, {"product": "C/[SiH]=C\\C(C)=N", "barrier": 29.2, "error": 0.4}, {"product": "C/[SiH]=C1\\[NH2+][C-]1C", "barrier": 49.3, "error": 0.4, "type": "[1,3] hydrogen shift"}]}

* * *

{"reactant": "CSC(CCl)(CBr)ON", "reactions_kcal_mol": [{"product": "CS/C(=C\\Cl)CBr.NO", "barrier": 63.1, "error": 0.6}, {"product": "CS/C(=C/Cl)CBr.NO", "barrier": 63.4, "error": 0.6}, {"product": "CSC(Cl)(CCBr)ON", "barrier": 67.4, "error": 0.6}, {"product": "CON.S=C(CCl)CBr", "barrier": 78.6, "error": 0.6}]}

* * *

{"reactant": "CNOC(=O)N(C)OC", "reactions_kcal_mol": [{"product": "C=N.CON(C)C(=O)O", "barrier": 40.3, "error": 0.7}, {"product": "C/N=C(\\O)ONC.C=O", "barrier": 58.0, "error": 0.7, "type": "loss of formaldehyde"}]}

* * *

{"reactant": "C/N=C(/C)CCCl", "reactions_kcal_mol": [{"product": "C=C/C(C)=N\\C.Cl", "barrier": 60.5, "error": 0.5, "type": "loss of hydrogen chloride"}, {"product": "C=C(CCCl)NC", "barrier": 63.7, "error": 0.5, "type": "[1,3] hydrogen shift"}, {"product": "C=NC(C)(Cl)CC", "barrier": 67.1, "error": 0.5}]}

* * *

{"reactant": "C[C@H]1[NH2+][BH2-][C@@H]1F.S/C=N/C=C\\Cl", "reactions_kcal_mol": [{"product": "F[C@H]1[BH2-][NH2+][C@@H]1C[C@@H](S)/N=C\\CCl", "barrier": 58.1, "error": 0.8, "type": "addition"}]}

* * *

{"reactant": "C=NOC(C)C(=O)CC", "reactions_kcal_mol": [{"product": "C/C=C(\\CC)OCN=O", "barrier": 57.1, "error": 0.7, "type": "[3,3] sigmatropic shift"}, {"product": "C=CC(=O)CC.CN=O", "barrier": 58.6, "error": 0.6}, {"product": "[CH]NOC(C)C(=O)CC", "barrier": 82.0, "error": 0.6, "type": "[1,2] hydrogen shift"}]}